Loss of ethylene, calculated (gas phase, electronic energies; products apart; closed-shell steps only)

(reaction energy, barrier; kcal/mol)
CC#CC(C)(Cl)N(N)CC>>C=C.CC#CC(C)(Cl)NN  24.6 ± 0.7  76.4 ± 0.7
CCC[C@H](F)[C@@H](CC)OC>>C=C.CC[C@@H](OC)[C@H](C)F  25.5 ± 0.7  96.9 ± 2.1
C=NC(S)C(=O)OCC>>C=C.C=NC(S)C(=O)O  19.4 ± 0.6  52.8 ± 0.6
CC[C@H]1SC=C[C@@H]1CC>>C=C.CCC1C=CCS1  27.9 ± 0.6  63.3 ± 0.6
CCCC(C)(S)COC>>C=C.COCC(C)(C)S  24.7 ± 0.6  96.1 ± 2.1
CCC(CCl)(OC)C(C)=O>>C=C.CO/C(CCl)=C(\C)O  38.4 ± 0.7  63.5 ± 0.7
CCOC1=CNCC=C1>>C=C.O=C1C=CCNC1  8.1 ± 0.6  47.0 ± 0.6
CCN1C=C(O)N1>>C=C.OC1C=NN1  15.4 ± 0.5  57.5 ± 0.6
C=NC(CC)CNC>>C/N=C/CNC.C=C  26.5 ± 0.6  59.1 ± 0.6
CCC(CCl)(OC)C(C)=O>>C=C.CO/C(CCl)=C(/C)O  35.1 ± 0.7  65.7 ± 0.7
C=C(OCC)C(N)O>>C=C.CC(=O)C(N)O  5.9 ± 0.6  48.2 ± 0.6
CCN(S)C#N>>C=C.N=C=NS  27.4 ± 0.4  54.7 ± 0.4